Calculated barriers (gas phase, no zero-point energy; relative to separate molecules; machine-learned potential, ±4 kJ/mol)

# C=CO.Nc1ccc(CC(=O)F)cc1
1. N[C@@]12C=C[C@@](CC(=O)F)(C=C1)C[C@H]2O; Ea = 162 kJ/mol
2. C=COC(=O)F.Cc1ccc(N)cc1; Ea = 346 kJ/mol